Substituent effects on [R]C=CC#N with methanol (addition), computed (electronic energies, gas phase; relative to separate molecules; closed-shell steps only; lowest routes found; from a machine-learned potential, ±0.6 kcal/mol)

R = isopropyl: CC(C)/C=C/C#N.CO → COC(C#N)CC(C)C

R,barrier relative to R = H / kcal/mol,reaction energy / kcal/mol
carbamoyl,-6.7,-15.4
H,0.0,-17.0
cyanomethyl,1.9,-15.2
isopropyl,3.9,-13.4
acetamido,11.0,-11.4
(R = H: 55.3 kcal/mol)